Ring closure (ring of 5), calculated barrier and reaction energy (electronic energies, gas phase; closed-shell steps only)

barrier, reaction energy in kcal/mol
C=CSC(=S)CCl → ClC[C-]1SCC=[S+]1: 30 ± 1, 20 ± 1
CC1=CC2C1=NN2C#CCl → CC1=C2N=[N+]3[C-]=C(Cl)[C@@H]1[C@@H]23: 41 ± 1, 37 ± 2
C=CC(=C)N(N)/C(F)=N/CC → [CH2-]C1=CC[NH2+]N1/C(F)=N/CC: 57 ± 1, 48 ± 1
C=C(C)N=C=CO → CC1=N[C]C(O)C1: 44 ± 1, 27 ± 2
CC=C=N/C(Br)=C/C → C[C@@H]1C#[N+][C-](Br)[C@H]1C: 54 ± 1, 37 ± 2
NC#CS/C=C/N → NC1=[C-][S+]=CC1N: 40 ± 1, 19 ± 1
C#CN(C#CC(C)C)C=C → C=C[N+]1=C=CC(C(C)C)=[C-]1: 63 ± 2, 22 ± 2